Calculated reactions (gas phase, no zero-point energy; reactants and products apart; closed-shell steps only; from a machine-learned potential, ±3 kJ/mol)

CC[C@@:2](C)(C(O)=[CH2:1])[C@@H:3](C)[OH:4]>>CC/[C:2](C)=C(\O)[CH3:1].C[CH:3]=[O:4]
broken C2–C3, O4–H5; formed C1–H5
energy change 62 kJ/mol; activation energy 170 kJ/mol

CC[C@@](C)(C(=[CH2:1])[OH:2])[C@@H](C)O>>CC[C@@](C)(C([CH3:1])=[O:2])[C@@H](C)O
broken O2–H3; formed C1–H3
energy change -35 kJ/mol; activation energy 249 kJ/mol

CC[C@](C)([C@@H](C)O)[C:2](=[CH2:1])[OH:3]>>CC[C@](C)([C@@H](C)O)[C:2]#[CH:1].[OH2:3]
broken C1–H4, C2–O3; formed O3–H4
energy change 125 kJ/mol; activation energy 366 kJ/mol

C=C(O)[C@:1](C)(CC)[C@@H:2](C)[OH:3]>>C=C(O)[CH:1](C)CC.C[CH:2]=[O:3]
broken C1–C2, O3–H4; formed C1–H4
energy change 62 kJ/mol; activation energy 375 kJ/mol

C=C(O)[C@](C)(CC)[C@@H:1]([CH3:2])[OH:3]>>C=C(O)C(C)(CC)[CH:1]=[O:3].[CH4:2]
broken C1–C2, O3–H4; formed C2–H4
energy change 52 kJ/mol; activation energy 398 kJ/mol

---

COc1cc[c:2]([SiH2:1]Cl)c[cH:3]1>>COC1=CC=[C:2]=C[CH:3]1[SiH2:1]Cl
broken Si1–C2; formed Si1–C3
energy change 305 kJ/mol; activation energy 378 kJ/mol

COc1c[cH:2]c([SiH2:1]Cl)c[cH:3]1>>COC1=C[C@@H:2]2C(=C[CH2:3]1)[Si@@H:1]2Cl
broken Si1–H4; formed Si1–C2, C3–H4
energy change 228 kJ/mol; activation energy 436 kJ/mol

Cl[SiH2]c1cc[c:1]([O:2][CH3:3])cc1>>Cl[SiH2]c1cc[cH:1]cc1.[O:2]=[CH2:3]
broken C1–O2, C3–H4; formed C1–H4
energy change 59 kJ/mol; activation energy 446 kJ/mol

---

CC[SiH](C)C(C)(C)[NH:1][S:2][CH3:3]>>CC[SiH](C)C(C)(C)[NH2:1].[S:2]=[CH2:3]
broken N1–S2, C3–H4; formed N1–H4
energy change 74 kJ/mol; activation energy 222 kJ/mol

CS[NH:4][C:3](C)(C)[SiH:2](C)[CH2:1]C>>CS[NH:4][SiH:2](C)[C:3](C)(C)[CH2:1]C
broken C1–Si2, C3–N4; formed C1–C3, Si2–N4
energy change -85 kJ/mol; activation energy 283 kJ/mol

CSNC(C)(C)[SiH:3](C)[CH2:2][CH3:1]>>CSNC(C)(C)[SiH2:3]C.[CH2:1]=[CH2:2]
broken C1–H4, C2–Si3; formed Si3–H4
energy change 142 kJ/mol; activation energy 379 kJ/mol

---

CC(=O)S[C:3]#[N:4].NC([NH:1]N)=[S:2]>>CC(=O)S[C:3]([S:2]/C(N)=[N:1]\N)=[NH:4]
broken N1–H5; formed S2–C3, H5–N4
energy change 1 kJ/mol; activation energy 137 kJ/mol

C[C:3](SC#N)=[O:4].NC([NH:1]N)=[S:2]>>C[C:3](SC#N)([S:2]/C(N)=[N:1]\N)[OH:4]
broken N1–H5; formed S2–C3, H5–O4
energy change 13 kJ/mol; activation energy 143 kJ/mol

CC(=O)S[C:3]#[N:4].NNC([NH2:1])=[S:2]>>CC(=O)S/[CH:3]=[N:4]/[S:2]C(NN)=[NH:1]
broken N1–H5; formed S2–N4, H5–C3
energy change 42 kJ/mol; activation energy 194 kJ/mol

---

C[C:1]1=N[CH:2]([CH2:3][OH:4])OCC1>>C[CH:1]1CCO[CH:2]=N1.[CH2:3]=[O:4]
broken C2–C3, O4–H5; formed C1–H5
energy change 75 kJ/mol; activation energy 224 kJ/mol

CC1=[N:1][CH:2]([CH2:3]O)OCC1>>CC(CCO/[CH:2]=[CH:3]\O)=[NH:1]
broken N1–C2, C3–H4; formed N1–H4
energy change 89 kJ/mol; activation energy 317 kJ/mol

CC1=[N:1]C(CO)OC[CH2:2]1>>CC1=[CH:2]COC(CO)[NH:1]1
broken C2–H3; formed N1–H3
energy change 22 kJ/mol; activation energy 330 kJ/mol

---

CC(C)(C)CS(=O)([CH3:1])=[O:2]>>CC(C)(C)CS(=O)(=[CH2:1])[OH:2]
broken C1–H3; formed O2–H3
energy change 195 kJ/mol; activation energy 259 kJ/mol

CC(C)(C)[CH2:1]S(C)(=O)=[O:2]>>CC(C)(C)[CH:1]=S(C)(=O)[OH:2]
broken C1–H3; formed O2–H3
energy change 201 kJ/mol; activation energy 262 kJ/mol

CS(=O)([CH2:1][C:3](C)(C)[CH3:4])=[O:2]>>CS(=O)(=[CH2:1])[OH:2].C[C:3](C)=[CH2:4]
broken C1–C3, C4–H5; formed O2–H5
energy change 285 kJ/mol; activation energy 346 kJ/mol